Isomers, calculated energies in kcal/mol (electronic energies, gas phase; best shapes found)

C=C1CNC[C@]1(C)[C@](C)(F)[SiH3]  0.0
C=C(C)[C@](C)(C=N)[C@](C)(F)[SiH3]  7.4 ± 0.8
C=C1C[C@@H](N)[C@]1(C)[C@](C)(F)[SiH3]  14.3 ± 0.8

---

CC1=CC(C)OC(C)=C1  0.0
C/C=C/C(C)=C/C(C)=O  2.5 ± 0.4
C=C/C=C(/C)CC(C)=O  5.3 ± 0.4
C/C=C\C(C)=C\C(C)=O  6.8 ± 0.4
C=C1CC(C)=CCCO1  12.9 ± 0.4
C=C/C=C(/C)CC(=C)O  17.4 ± 0.4
C=C=C[C@]1(C)C[C@]1(C)O  41.4 ± 0.4

---

C[C@H]1C[C@@H](N)N=C1C=O  0.0
CCCC(N)N=C=C=O  47.2 ± 0.6
CCCC1N=C=C(O)N1  48.6 ± 0.6

---

O=C(F)NC(=O)CF  0.0
N=C(F)COC(=O)F  12.2 ± 0.6
N=C1COC(F)(F)O1  13.2 ± 0.6
N=C(CF)OC(=O)F  19.3 ± 0.6

---

CCC1COC1=O  0.0
C/C=C\C(=O)OC  0.8 ± 0.3
C=C/C=C(\O)OC  23.4 ± 0.3
COC1=CC(C)O1  39.6 ± 0.3
CC=C=C(O)OC  43.8 ± 0.3

---

CCC=O  0.0
C/C=C/O  8.7 ± 0.2
C=CCO  14.2 ± 0.2
OC1CC1  20.3 ± 0.2
CC[C]O  51.8 ± 0.2

---

CC1=CCC(C)(CCl)O1  0.0
CC(=O)C/C=C(\C)CCl  3.8 ± 0.6
C[C@H]1C=C[C@](C)(CCl)O1  5.5 ± 0.6
C/C(O)=C/C=C(\C)CCl  8.9 ± 0.6
C=C(O)C/C=C(\C)CCl  15.4 ± 0.6

---

C=CP(C)/N=C(\C)C#N  0.0
CP1=CCC(C)(C#N)N=1  16.8 ± 0.7
CC1=C=NCC2N1P2C  47.9 ± 0.6

---

CO[C@H]1CC=CC[C@@H]1O  0.0
COC1CC=CCCO1  9.9 ± 0.4
COC1C=CCCCO1  11.3 ± 0.4
COC/C=C\CCC=O  17.5 ± 0.4
CO/C=C/C=C\CCO  20.3 ± 0.4
C=C/C=C\C(CO)OC  25.2 ± 0.4
COC/C=C\C=C\CO  27.0 ± 0.4
CO/C=C/CC1CCO1  31.6 ± 0.4

---

C/C=C/C(C)=O  0.0
CC/C=C\C=O  8.4 ± 0.2
C/C=C/CC=O  9.3 ± 0.2
CC1C=CCO1  10.1 ± 0.2
C=C/C=C\CO  20.1 ± 0.2
C/C=C/C1CO1  30.2 ± 0.2
CC=C=CCO  31.8 ± 0.2
C=[O+][CH-]/C=C/C  68.5 ± 0.2